Lowest calculated barriers found (electronic energies, gas phase; reactants and products apart; closed-shell steps only; from a machine-learned potential)

Reactions of CS/C=C(\C)N.O=C1C(F)N1O

| product | barrier (kcal/mol) | reaction energy (kcal/mol) |
|---|---|---|
| CS[C@@H](C(C)=N)C(=O)[C@H](F)NO | 10.8 ± 0.8 | -49.2 ± 0.8 |


Reactions of C[Si](C)(C)C(=O)CC(=O)CC#N

| product | barrier (kcal/mol) | reaction energy (kcal/mol) |
|---|---|---|
| C[Si](C)(C)/C(O)=C/C(=O)CC#N | 56.2 ± 0.8 | -6.5 ± 0.8 |
| C[Si](C)(C)C(=O)/C=C(/O)CC#N | 63.2 ± 0.8 | 7.5 ± 0.8 |
| C=C=N.C[Si](C)(C)C(=O)C=C=O | 66.4 ± 0.8 | 46.6 ± 0.8 |
| C[Si](C)(C)C(=O)CC(=O)C=C=N | 85.7 ± 0.8 | 19.0 ± 0.8 |
| CC#N.C[Si](C)(C)C(=O)C=C=O | 88.2 ± 0.8 | 18.7 ± 0.8 |


Reactions of NCC(=O)CC=O

| product | barrier (kcal/mol) | reaction energy (kcal/mol) |
|---|---|---|
| O=C1CNC(O)C1 | 32.9 ± 0.5 | -7.2 ± 0.5 |
| C=C(O)CN.[C-]#[O+] | 44.9 ± 0.5 | 7.3 ± 0.5 |
| C=C(CN)OC=O | 56.2 ± 0.5 | 4.2 ± 0.5 |
| C=CO.NC=C=O | 57.9 ± 0.5 | 40.3 ± 0.5 |
| NC/C(O)=C\C=O | 58.5 ± 0.5 | 0.1 ± 0.5 |
| NC/C(O)=C/C=O | 58.9 ± 0.5 | -4.0 ± 0.5 |
| N/C=C1/CC(O)O1 | 60.7 ± 0.5 | 19.6 ± 0.5 |
| NCC(=O)/C=C/O | 61.4 ± 0.5 | 2.8 ± 0.5 |
| NCC(=O)/C=C\O | 62.4 ± 0.5 | -5.5 ± 0.5 |
| N/C=C(/O)CC=O | 68.5 ± 0.5 | 9.1 ± 0.5 |
| C=C=O.NCC=O | 70.1 ± 0.5 | 25.9 ± 0.5 |


Reactions of C#CCC(=O)CC(=O)c1ccccc1

| product | barrier (kcal/mol) | reaction energy (kcal/mol) |
|---|---|---|
| C=C=C.O=C=CC(=O)c1ccccc1 | 63.2 ± 0.6 | 21.8 ± 0.6 |
| C#CC=C=O.CC(=O)c1ccccc1 | 85.3 ± 0.6 | 25.6 ± 0.6 |


Reactions of N#CCC(=O)CC(=O)C1CC1

| product | barrier (kcal/mol) | reaction energy (kcal/mol) |
|---|---|---|
| N#C/C=C(/O)CC(=O)C1CC1 | 42.7 ± 0.8 | 2.1 ± 0.8 |
| C=C(O)CC#N.O=C=C1CC1 | 64.6 ± 0.8 | 51.2 ± 0.8 |
| C=C=N.O=C=CC(=O)C1CC1 | 66.8 ± 0.8 | 47.0 ± 0.8 |
| C=C/C=C(\O)CC(=O)CC#N | 70.4 ± 0.8 | 3.5 ± 0.8 |
| N#CCC1(O)CC(=C2CC2)O1 | 78.0 ± 0.8 | 36.6 ± 0.8 |
| N=C=CC(=O)CC(=O)C1CC1 | 85.3 ± 0.8 | 20.3 ± 0.8 |


Reactions of O=C(CC(=O)c1ccco1)OC(F)(F)F

| product | barrier (kcal/mol) | reaction energy (kcal/mol) |
|---|---|---|
| C=C(OC1C=COC1=C=O)OC(F)(F)F | 77.2 ± 1.1 | 66.5 ± 1.1 |
| O=C1C=C(OC(F)(F)F)OC12CC=CO2 | 81.1 ± 1.1 | 21.1 ± 1.1 |
| O=C1C=C(OC(F)(F)F)OC12C=CCO2 | 85.1 ± 1.1 | 23.4 ± 1.1 |
| O=CC=C=CC(=O)CC(=O)OC(F)(F)F | 89.9 ± 1.1 | 32.0 ± 1.1 |
| O=CCC#CC(=O)CC(=O)OC(F)(F)F | 103.2 ± 1.1 | 37.9 ± 1.1 |


Reactions of Cc1ccc(C(=O)CC=O)cc1

| product | barrier (kcal/mol) | reaction energy (kcal/mol) |
|---|---|---|
| C=COC1C=C(C)C=CC1=C=O | 62.8 ± 0.5 | 51.6 ± 0.5 |
| Cc1ccc(C(=O)/C=C\O)cc1 | 78.5 ± 0.5 | -5.0 ± 0.5 |


Reactions of O=C(CO)CC(=O)CF

| product | barrier (kcal/mol) | reaction energy (kcal/mol) |
|---|---|---|
| O=C1COC(O)(CF)C1 | 37.6 ± 0.7 | -5.7 ± 0.6 |
| O=C(CF)CC1(O)CO1 | 59.0 ± 0.6 | 17.9 ± 0.6 |
| O=C(/C=C(/O)CF)CO | 61.3 ± 0.7 | 1.9 ± 0.6 |
| O=C(/C=C(\O)CF)CO | 62.1 ± 0.6 | -4.2 ± 0.6 |
| O=C1C[C@@](O)(CO)[C@@H]1F | 63.4 ± 0.7 | 16.2 ± 0.6 |
| C=O.CC(=O)CF.[C-]#[O+] | 70.5 ± 0.7 | 23.8 ± 0.6 |
| O=C(CO)C/C(O)=C\F | 74.7 ± 0.6 | 12.6 ± 0.6 |


Reactions of CC#CC(=O)CC=O

| product | barrier (kcal/mol) | reaction energy (kcal/mol) |
|---|---|---|
| C=COC(C)=C=C=O | 40.7 ± 0.3 | 7.5 ± 0.3 |
| C=C(O)C#CC.[C-]#[O+] | 42.0 ± 0.3 | 6.8 ± 0.3 |
| C=C=O.CC=C=C=O | 58.4 ± 0.3 | 25.9 ± 0.3 |
| CC#C/C(O)=C/C=O | 58.6 ± 0.3 | -5.5 ± 0.3 |
| CC#C/C(O)=C\C=O | 58.6 ± 0.3 | 1.3 ± 0.3 |
| CC#CC(=O)/C=C/O | 60.9 ± 0.3 | 1.1 ± 0.3 |
| C=C=C=C(O)CC=O | 62.2 ± 0.3 | 17.6 ± 0.3 |
| C#CC.O=C=CC=O | 72.1 ± 0.3 | 20.7 ± 0.3 |
| Cc1cc(=O)cco1 | 74.8 ± 0.4 | -38.2 ± 0.3 |


Reactions of C=CCC(=O)CC(=O)[Si](C)(C)C

| product | barrier (kcal/mol) | reaction energy (kcal/mol) |
|---|---|---|
| CC1CC(=O)C=C([Si](C)(C)C)O1 | 45.6 ± 0.8 | -18.0 ± 0.8 |
| C[Si](C)(C)C1=CC(=O)CCCO1 | 49.7 ± 0.8 | -7.2 ± 0.8 |
| C=CCC(=O)/C=C(/O)[Si](C)(C)C | 56.6 ± 0.8 | 0.6 ± 0.8 |
| C=CC/C(O)=C\C(=O)[Si](C)(C)C | 59.4 ± 0.8 | 6.6 ± 0.8 |
| C[Si](C)(C)C(=O)CC1C=CCO1 | 69.6 ± 0.8 | 4.4 ± 0.8 |
| C=CC=C=O.CC(=O)[Si](C)(C)C | 84.8 ± 0.8 | 24.6 ± 0.8 |


Reactions of O=CCC(=O)C=O

| product | barrier (kcal/mol) | reaction energy (kcal/mol) |
|---|---|---|
| O=C1C=COC1O | 43.7 ± 0.3 | -5.3 ± 0.3 |
| C=COC(=O)C=O | 48.4 ± 0.3 | 2.5 ± 0.3 |
| O=C/C=C1\OC1O | 50.5 ± 0.3 | 27.7 ± 0.3 |
| O=CC(=O)/C=C/O | 58.4 ± 0.4 | 1.3 ± 0.3 |
| O=C1COC(=O)C1 | 60.6 ± 0.3 | -24.2 ± 0.3 |
| O=C/C=C(\O)C=O | 63.5 ± 0.3 | -5.6 ± 0.3 |
| O=CC[C]O.[C-]#[O+] | 63.9 ± 0.3 | 50.6 ± 0.3 |
| O=C/C=C(/O)C=O | 65.9 ± 0.3 | -1.7 ± 0.3 |
| C=C=O.O=CC=O | 66.6 ± 0.3 | 26.8 ± 0.3 |


Reactions of O=CCC(=O)C1CCC1

| product | barrier (kcal/mol) | reaction energy (kcal/mol) |
|---|---|---|
| O=C/C=C(/O)C1CCC1 | 57.4 ± 0.4 | 3.9 ± 0.4 |
| O=C/C=C(\O)C1CCC1 | 57.5 ± 0.4 | -5.4 ± 0.4 |
| O=CCC1=CCCCO1 | 58.8 ± 2.0 | -7.7 ± 0.4 |
| C=C.C=CC(=O)CC=O | 59.0 ± 2.0 | 21.9 ± 0.4 |
| C=CC/C=C(\O)CC=O | 60.9 ± 2.0 | 5.3 ± 0.4 |
| O=C(/C=C/O)C1CCC1 | 61.8 ± 0.4 | 3.1 ± 0.4 |
| O=C(/C=C\O)C1CCC1 | 63.0 ± 0.4 | -5.1 ± 0.4 |
| C=C=O.O=CC1CCC1 | 68.1 ± 0.4 | 26.3 ± 0.4 |
| O=CCC(O)=C1CCC1 | 73.3 ± 0.4 | 10.4 ± 0.4 |
| O=C1C[C@@H](O)[C@@H]2CC[C@@H]12 | 92.7 ± 0.4 | 11.6 ± 0.4 |